Lowest calculated barriers found (gas phase, electronic energies; from a machine-learned potential, ±0.5 kcal/mol)

{"reactant": "CC#CCC(=O)/C=C(\\O)C1CC1", "reactions_kcal_mol": [{"product": "CC#CC/C(O)=C/C(=O)C1CC1", "barrier": 2.3, "reaction_energy": -2.8, "type": "[1,5] hydrogen shift"}]}